Loss of ethylene: 12 computed examples (electronic energies, gas phase; products apart; closed-shell steps only; machine-learned potential)

(barrier, reaction energy; kcal/mol)
C=CC(N)(CCC)COC>>C=C.CCCC(=N)COC  102.0 ± 0.7  18.2 ± 0.7
CCSC(=S)C(C)(N)N>>C=C.CC(N)(N)C(=S)S  51.0 ± 0.6  28.3 ± 0.6
CCC(=C=CO)CC=O>>C=C.O=CCC#CCO  62.4 ± 0.4  31.1 ± 0.4
CCN(N)/C(F)=C(\C)Cl>>C=C.CC(Cl)/C(F)=N/N  50.7 ± 0.7  7.3 ± 0.6
CCN([C@@H](C)Br)[C@@H](C)NO>>C=C.C[C@@H](NO)N[C@@H](C)Br  82.1 ± 0.7  19.9 ± 0.7
CC[Si@@H](OC)[C@](C)(N)Cl>>C=C.CO[SiH2]C(C)(N)Cl  87.6 ± 0.6  35.3 ± 0.6
C#CN(/C=N/N)CC>>C#C/N=C/NN.C=C  54.6 ± 0.6  19.2 ± 0.6
CCC(C)=C=CC#CS>>C=C.CC#CCC#CS  60.8 ± 0.7  30.7 ± 0.6
CCSC=C=CC(N)=O>>C=C.NC(=O)/C=C\C=S  46.6 ± 0.6  13.9 ± 0.6
CCC#CC(=C=S)CSCC>>C#CC(=C=S)CSCC.C=C  113.1 ± 0.8  32.1 ± 0.8
CCN(C)N(S)C(=O)C(C)=O>>C=C.CNN(S)C(=O)C(C)=O  75.9 ± 0.8  23.4 ± 0.8
CCC(CBr)C(C)=S>>C/C(S)=C\CBr.C=C  51.3 ± 0.6  30.0 ± 0.6